Isomers, calculated energies in kcal/mol (electronic energies, gas phase; best shapes found; machine-learned potential, ±0.8 kcal/mol)

CS(=O)(=O)/C=N/OC(=O)CS(C)(=O)=O < CS(=O)(=O)/C=N/OC(=O)C=S(C)(=O)O < CS(=O)(=O)CC(=O)ON=C=S(C)(=O)O < C=S(=O)(O)CC(=O)O/N=C/S(C)(=O)=O
0.0, 34.1, 46.4, 47.0

CN[C@H]1OC(=O)[C@@H](F)CC1=O < CN[C@H](O)C1=C[C@@H](F)C(=O)O1 < CNC(O)C(=O)CC(F)=C=O
0.0, 10.1, 36.8

C=C(C)CC(=O)O/N=C\COC < C=C1COC(O/N=C\COC)C1 < C=C1CC(O)(O/N=C\COC)C1
0.0, 14.8, 22.9

C=CCC(C)/C(C)=N/C < C/C=C/N(C)/C(C)=C/C < C/C=C(\C)N(C)C1CC1
0.0, 4.2, 14.9